Loss of fluoromethane, calculated reaction energy (gas phase, no zero-point energy; products apart; closed-shell steps only; from a machine-learned potential, ±0.02 eV)

reaction energy in eV
CC(CF)CP → C=CCP.CF: 1.15
CO/C(F)=C(\C)C(=O)O → CC(=C=O)C(=O)O.CF: 0.28
CC(CO)CCF → C=C(C)CO.CF: 1.05
CC(CF)CP → C/C=C/P.CF: 1.10